Computed reactions, easiest found (gas phase, no zero-point energy; products apart; from a machine-learned potential)

**C=C(C)C(C)(N)NC**
* C=N.CC(C)=C(C)N, barrier 2.24 ± 0.03 eV, reaction energy 0.64 ± 0.02 eV
* C=C(C)C(C)=N.CN, barrier 2.36 ± 0.02 eV, reaction energy 0.46 ± 0.02 eV
* C=C(C)/C(C)=N\C.N, barrier 2.56 ± 0.02 eV, reaction energy 0.44 ± 0.02 eV
* C=C(C)/C(C)=N/C.N, barrier 2.60 ± 0.03 eV, reaction energy 0.32 ± 0.02 eV
* CNC/C(C)=C(\C)N, barrier 2.87 ± 0.09 eV, reaction energy -0.01 ± 0.02 eV
* C=C(C)C(=C)NC.N, barrier 2.97 ± 0.02 eV, reaction energy 0.44 ± 0.02 eV
* C=CC.CNC(C)=N, barrier 3.46 ± 0.03 eV, reaction energy 0.31 ± 0.02 eV